Lowest calculated barriers found (gas phase, electronic energies; products apart; closed-shell steps only; machine-learned potential)

From C[C@@]12C[C@@H]1C[C@H]2N
  C=CC/C(C)=C/N   ΔE -55 ± 2 kJ/mol   Ea = 219 ± 9 kJ/mol
  C=C1CCCC1N   ΔE -107 ± 2 kJ/mol   Ea = 266 ± 9 kJ/mol
  C[C@H]1C[C@@H]1CC=N   ΔE -37 ± 2 kJ/mol   Ea = 330 ± 9 kJ/mol
  C=C1CC1C[CH-][NH3+]   ΔE 295 ± 2 kJ/mol   Ea = 348 ± 2 kJ/mol
  C[C@H]1C[C@@]1(C)C=N   ΔE -50 ± 2 kJ/mol   Ea = 367 ± 2 kJ/mol


From CCSC(C)(C)C(C)C=N
  C=CC(C)(C)SCC.C=N   ΔE 113 ± 3 kJ/mol   Ea = 354 ± 9 kJ/mol
  CC.CC1(C)SCC1C=N   ΔE 70 ± 3 kJ/mol   Ea = 380 ± 9 kJ/mol  (loss of ethane)


From CC(=O)/C=C/C(O)F
  CC(=O)/C=C/C=O.F   ΔE 33 ± 2 kJ/mol   Ea = 183 ± 2 kJ/mol  (loss of hydrogen fluoride)
  C/C(O)=C/[C@@H]1O[C@@H]1F   ΔE 88 ± 2 kJ/mol   Ea = 211 ± 2 kJ/mol
  CC(=O)C=C=CO.F   ΔE 128 ± 2 kJ/mol   Ea = 284 ± 2 kJ/mol  (loss of hydrogen fluoride)
  C=C(O)/C=C/C(O)F   ΔE 39 ± 2 kJ/mol   Ea = 286 ± 2 kJ/mol  ([1,3] hydrogen shift)
  CC(O)=C=CC(O)F   ΔE 105 ± 2 kJ/mol   Ea = 301 ± 2 kJ/mol  ([1,3] hydrogen shift)
  CC(=O)C=C=CF.O   ΔE 150 ± 2 kJ/mol   Ea = 355 ± 2 kJ/mol  (loss of water)
  C=CC(C)=O.O=CF   ΔE 33 ± 2 kJ/mol   Ea = 363 ± 2 kJ/mol


From C=COC(C=N)N(C)C
  CC=O.CN(C)C=C=N   ΔE 69 ± 3 kJ/mol   Ea = 193 ± 3 kJ/mol  (loss of acetaldehyde)
  C=CO/C(=C/N)N(C)C   ΔE 2 ± 3 kJ/mol   Ea = 291 ± 3 kJ/mol  ([1,3] hydrogen shift)


From C=C(C)C(O)/C=C/P(C)C
  C=C(C)[C@@]1(O)C[C@@H]1P(C)C   ΔE 20 ± 3 kJ/mol   Ea = 273 ± 3 kJ/mol
  CP(C)[C@@H]1C[C@]2(C)[C@H]1[C@H]2O   ΔE 55 ± 3 kJ/mol   Ea = 313 ± 9 kJ/mol
  C[C@@H]1CC(P(C)C)=C[C@H]1O   ΔE -79 ± 3 kJ/mol   Ea = 423 ± 3 kJ/mol


From C=CC(SC#N)c1ccco1
  S=C=NC/C=C/c1ccco1   ΔE -36 ± 3 kJ/mol   Ea = 79 ± 3 kJ/mol  ([3,3] sigmatropic shift)
  C=C=Cc1ccco1.N=C=S   ΔE 101 ± 3 kJ/mol   Ea = 202 ± 3 kJ/mol
  C=C=CC(=O)C(C=C)SC#N   ΔE 115 ± 3 kJ/mol   Ea = 380 ± 3 kJ/mol


From CCC(F)SN=C(C)C
  C/C=C\SN=C(C)C.F   ΔE 52 ± 3 kJ/mol   Ea = 237 ± 3 kJ/mol  (loss of hydrogen fluoride)
  C=C(C)NSC(F)CC   ΔE 28 ± 3 kJ/mol   Ea = 276 ± 3 kJ/mol  ([1,3] hydrogen shift)
  C=C(C)N=S.CCCF   ΔE 177 ± 9 kJ/mol   Ea = 337 ± 9 kJ/mol


From C=CC(SC#N)C(=O)O
  O=C(O)/C=C/CN=C=S   ΔE -31 ± 3 kJ/mol   Ea = 94 ± 3 kJ/mol  ([3,3] sigmatropic shift)
  O=C(O)/C=C\CN=C=S   ΔE -31 ± 3 kJ/mol   Ea = 101 ± 3 kJ/mol  ([3,3] sigmatropic shift)
  C/C=C\SC#N.O=C=O   ΔE -39 ± 3 kJ/mol   Ea = 193 ± 3 kJ/mol  (loss of carbon dioxide)
  C=CC1SC(=N)OC1=O   ΔE -10 ± 3 kJ/mol   Ea = 227 ± 3 kJ/mol
  C=CCSC#N.O=C=O   ΔE -37 ± 3 kJ/mol   Ea = 315 ± 3 kJ/mol  (loss of carbon dioxide)